Lowest calculated barriers found (electronic energies, gas phase; from a machine-learned potential, ±1.1 kcal/mol)

reaction, reaction energy, barrier (kcal/mol)
NC(=O)CC(=O)/N=C/c1ccc(N)cc1 -> N=C(O)CC(=O)/N=C/c1ccc(N)cc1 | +13 | 50